Isomers by computed energy, eV (gas phase, electronic energies; best shapes found; ±0.02 eV)

C=C/C(=C/N)SC  0.00
C/C=C(\C=N)SC  0.12
C=CC(C=N)SC  0.33
CSC1=CCC1N  0.64